Calculated start, saddle point and product (gas phase, electronic energies; ±2 kJ/mol)

NC(=O)[C@]1(CO)C[C@]1(O)Cl → N/C(O)=C(/CO)CC(=O)Cl

18
reactant, positions in Å
N -1.24 -1.99 0.30
C -1.11 -0.68 0.59
O -1.94 -0.09 1.28
C 0.02 0.11 -0.03
C -0.09 1.59 0.28
O -1.28 2.14 -0.22
C 0.53 -0.27 -1.42
C 1.42 -0.42 -0.26
O 2.48 0.45 -0.18
Cl 1.88 -2.05 0.27
H -0.45 -2.53 0.00
H -1.96 -2.47 0.81
H 0.73 2.12 -0.19
H -0.03 1.73 1.37
H -1.99 1.72 0.27
H 0.12 -1.16 -1.87
H 0.73 0.56 -2.09
H 2.72 0.56 0.74

18
transition state, 195 kJ/mol above the reactant
N -1.48 -1.69 0.30
C -0.82 -0.54 0.42
O -0.70 0.00 1.59
C -0.19 0.13 -0.68
C -0.17 1.64 -0.55
O -1.37 2.18 -0.03
C 1.11 -0.39 -1.23
C 1.53 -0.66 0.18
O 1.67 0.16 1.16
Cl 1.58 -2.37 0.59
H -1.57 -2.11 -0.61
H -1.63 -2.26 1.12
H -0.07 2.04 -1.56
H 0.70 1.99 0.02
H -1.43 1.88 0.88
H 1.11 -1.30 -1.82
H 1.66 0.40 -1.73
H 0.58 0.22 1.59

18
product, -39 kJ/mol relative to the reactant
N -1.19 -1.89 0.45
C -0.95 -0.54 0.59
O -1.76 0.03 1.50
C -0.05 0.17 -0.12
C 0.18 1.62 0.22
O -1.04 2.37 0.32
C 0.75 -0.46 -1.23
C 2.14 -0.80 -0.76
O 3.14 -0.19 -0.92
Cl 2.17 -2.31 0.25
H -0.37 -2.46 0.41
H -1.88 -2.22 1.11
H 0.85 2.08 -0.52
H 0.64 1.74 1.20
H -1.49 2.31 -0.53
H 0.27 -1.36 -1.58
H 0.88 0.24 -2.06
H -1.76 0.99 1.34

Changing bonds at start, saddle and product (Å; atoms numbered as listed): C4–C8 1.52, 2.08, 2.48; O9–H18 0.96, 1.18, 5.52; O3–H18 4.73, 1.29, 0.97


C[C@@]1(S)N[C@H]2CN21 → C/C(S)=N\CC=N

15
reactant, positions in Å
C 1.30 0.80 0.67
C 0.19 0.48 -0.29
S -0.06 1.80 -1.52
N 0.23 -0.88 -0.89
C -1.15 -1.04 -0.42
C -1.16 -0.99 1.04
N -1.18 0.29 0.28
H 1.39 0.02 1.42
H 1.12 1.76 1.15
H 2.25 0.86 0.13
H 1.23 1.86 -1.90
H 0.26 -0.81 -1.90
H -1.95 -1.41 -1.05
H -0.26 -1.29 1.57
H -2.10 -1.15 1.55

15
transition state, 81 kJ/mol above the reactant
C 1.39 0.74 0.61
C 0.10 0.59 -0.19
S -0.12 1.90 -1.42
N 0.05 -0.72 -0.92
C -1.03 -1.30 -0.43
C -1.28 -0.81 0.95
N -1.11 0.59 0.59
H 1.45 -0.04 1.36
H 1.38 1.71 1.10
H 2.28 0.67 -0.03
H 1.15 1.96 -1.84
H 0.30 -0.76 -1.89
H -1.60 -2.02 -1.01
H -0.56 -1.23 1.68
H -2.29 -1.00 1.30

15
product, -127 kJ/mol relative to the reactant
C 1.31 0.80 0.33
C -0.09 1.27 0.07
S -0.27 2.92 -0.53
N -0.13 -1.36 -1.44
C -0.76 -1.72 -0.39
C -1.17 -0.73 0.67
N -1.18 0.64 0.22
H 1.32 -0.14 0.87
H 1.87 1.54 0.90
H 1.81 0.64 -0.63
H 1.03 3.22 -0.56
H 0.06 -2.17 -2.02
H -1.03 -2.75 -0.18
H -0.52 -0.89 1.54
H -2.17 -0.99 0.99

Bond lengths, start to saddle to product (Å; atoms in order): C2–N4 1.49, 1.50, 3.03; C5–N7 1.51, 2.14, 2.47


O=CC[C@@H]1C[C@@H]1SS → CC(C=S=S)CC=O

16
reactant, positions in Å
O -0.60 1.23 -3.28
C -0.30 1.14 -2.12
C -0.98 0.21 -1.14
C 0.01 -0.77 -0.56
C -0.18 -1.32 0.82
C 0.97 -0.39 0.55
S 0.94 1.27 1.20
S 1.31 0.98 3.19
H 0.52 1.75 -1.70
H -1.78 -0.31 -1.66
H -1.41 0.82 -0.34
H 0.44 -1.44 -1.29
H 0.05 -2.36 1.00
H -1.01 -0.92 1.39
H 1.95 -0.83 0.50
H 0.05 0.76 3.60

16
transition state, 204 kJ/mol above the reactant
O -0.70 0.87 -3.36
C -0.30 0.94 -2.23
C -0.93 0.22 -1.06
C 0.10 -0.61 -0.34
C -0.25 -1.00 1.17
C 1.05 -0.01 0.55
S 0.95 1.57 1.25
S 1.22 0.88 3.14
H 0.58 1.57 -1.97
H -1.75 -0.39 -1.43
H -1.32 0.98 -0.38
H 0.46 -1.46 -0.91
H -0.12 -2.07 1.33
H -1.24 -0.59 1.36
H 1.93 -0.58 0.82
H 0.30 -0.48 2.19

16
product, 0 kJ/mol relative to the reactant
O -0.21 0.88 -3.18
C 0.08 0.95 -2.01
C -0.74 0.31 -0.92
C 0.09 -0.58 0.01
C -0.82 -1.50 0.82
C 1.00 0.15 0.96
S 0.90 1.75 1.27
S 2.14 2.35 2.63
H 0.98 1.50 -1.69
H -1.52 -0.28 -1.39
H -1.23 1.10 -0.33
H 0.74 -1.21 -0.61
H -1.39 -2.14 0.15
H -1.52 -0.91 1.42
H 1.73 -0.42 1.52
H -0.25 -2.14 1.50

Changing bonds at start, saddle and product (Å; atoms numbered as listed): C5–C6 1.50, 1.75, 2.47; S8–H16 1.34, 1.90, 5.20; C5–H16 3.48, 1.27, 1.09